Easiest calculated reactions found for C=CCNC(C)=O, by partner (electronic energies, gas phase; relative to separate molecules; ±0.7 kcal/mol)

| partner | products | barrier (kcal/mol) | reaction energy (kcal/mol) |
|---|---|---|---|
| hydrazoic acid | C=CCNC(C)(O)N=[N+]=[N-] | 19.7 | 4.6 |
| vinyl alcohol | CC(=O)NCC(C)CC=O | 28.1 | -36.2 |
| methanethiol | C=CCNC(C)(O)SC | 33.1 | 5.9 |
| hydrazine | C=CCNC(C)(O)NN | 38.3 | 1.1 |
| pyrrole | C=CCNC(C)(O)n1cccc1 | 41.0 | 5.7 |